Lowest calculated barriers found (gas phase, no zero-point energy; relative to separate molecules; products apart, ions in contact; closed-shell steps only)

product, reaction energy, barrier (kcal/mol)

Reactions of COCCC(=N)N
COCC=C(N)N	+8 ± 1	61 ± 1  ([1,3] hydrogen shift)
COCCC#N.N	+10 ± 1	67 ± 1  (loss of ammonia)
COCC=C=N.N	+37 ± 1	82 ± 1  (loss of ammonia)
CNC(=N)CCO	-6 ± 1	91 ± 1


Reactions of CC(O)/N=C1/CN1
C=N.[C-]#[N+]C(C)O	+6 ± 1	26 ± 1  (retro-[2+1] cycloaddition)
C/C=N/C1=NC1.O	+12 ± 1	35 ± 1  (loss of water)
C=C(N)/N=C(\C)O	-38 ± 1	47 ± 2
CC=O.N=C1CN1	+14 ± 1	48 ± 1  (loss of acetaldehyde)
C=[NH+]/[C-]=N\C(C)O	+34 ± 1	50 ± 2  (ring opening)
C=C(N)/N=C(/C)O	-39 ± 1	56 ± 2
C.O/C=N/C1=NC1	+10 ± 1	65 ± 1  (loss of methane)


Reactions of CCC/C([O-])=C/C(=O)C[N+](=O)[O-]
CCCC1=CC(=O)CO1.O=N[O-]	+8 ± 1	34 ± 1
CCCC(=O)C([O-])C(=O)CN=O	+20 ± 1	50 ± 1  ([1,4] shift of a group)
CCCC(=O)CC(=O)C=[N+]([O-])[O-]	0 ± 1	61 ± 1  ([1,3] hydrogen shift)
CC/C=C(\[O-])CC(=O)C[N+](=O)[O-]	+21 ± 1	75 ± 1  ([1,3] hydrogen shift)


Reactions of COC1=CN1O.Cc1n[nH][nH]c1=N
C=C1C(=N)NNN1[C@H]1[C@H](OC)N1O	-26 ± 1	42 ± 1  (addition)


Reactions of CC(N)C1=NN1.O=C=CC1OO1
CC(N)C1=N[NH+]1/C([O-])=C/C1OO1	-5 ± 1	-2 ± 1  (addition)
CC(N)C1=NN1/C(O)=C/C1OO1	-20 ± 1	10 ± 1  (addition)
CC(N)C1=NN1C(=O)CC1OO1	-32 ± 1	23 ± 1  (addition)
C[C@H](N)[C@@]1(O[C@@H]([O-])C=C=O)N=[NH+]1	-25 ± 2	25 ± 2


Reactions of C=C/C(=C/C)C(O)=S
C=C/C(=C/C)C(=O)S	-2 ± 1	28 ± 1  ([1,3] hydrogen shift)
CC1CC=C1C(O)=S	+4 ± 1	38 ± 1  (ring closure (ring of 4))
C/C=C1\C(=O)SC1C	-13 ± 1	47 ± 1
CC=C=CC.O=C=S	+3 ± 1	49 ± 1
C=CC1(CC)SC1=O	+4 ± 1	53 ± 1
C=CC1=C(O)SCC1	-6 ± 1	63 ± 1
C/C=C1/CCOC1=S	-7 ± 1	74 ± 1